Isomers by computed energy, kJ/mol (electronic energies, gas phase; best shapes found)

CC1CSCSS1 < CSC1CSCS1 < C=C(SC)SCS < CS/C=C/SCS < CS/C=C\SCS < [CH2-][S+](CC=S)SC
0, 33 ± 2, 104 ± 2, 105 ± 2, 110 ± 2, 275 ± 2

CC(=O)C1CSCS1 < O=CCC1CSCS1 < OC/C=C1/CSCS1 < C1SC[C@@H]([C@H]2CO2)S1 < C=C(SCS)C1CO1 < SCS/C=C/C1CO1
0, 30 ± 2, 63 ± 2, 113 ± 2, 193 ± 2, 196 ± 2

C=C(C)CC(=S)COBO < C[C@@]12BOC[C@@](S)(C1)OC2 < CC1(CO)BOCC(=S)C1 < C=C(S)COBC(=C)CO < BOCC(=S)CC(=C)CO
0, 69 ± 3, 100 ± 3, 183 ± 3, 226 ± 3

C1CSCS[SiH2]1 < [SiH3]C1CSCS1 < C=CSCS[SiH3] < [SiH3]/C=C\SCS < [SiH2]=CCSCS < [CH2-][S+]1CC([SiH3])S1 < [SiH3]C1C[S+]1C[S-]
0, 98 ± 2, 116 ± 2, 176 ± 2, 248 ± 2, 280 ± 2, 328 ± 2

C[Si@@H]1CCO[C@](C)(O)S1 < CCOC1(C)O[SiH2]CS1 < CC(=O)OCC[SiH2]CS < CC(=O)SC[SiH2]CCO < CC1(O)OCC[SiH2]CS1 < C=C(O)OCC[SiH2]CS
0, 15 ± 3, 79 ± 3, 97 ± 3, 114 ± 3, 186 ± 3

C=NC(OC=N)N(C)C < C=NC(C)N(C)NC=O < C=NC(C)N(C)OC=N
0, 18 ± 3, 114 ± 3

O=C1NSCSC1(O)P < OC1=NSCSC1(O)P < N=C(O)C(O)(P)SC=S < O=C(P)/C(O)=N\SCS < O[C@@]12NSCS[C@]1(O)P2 < O=C(P)SCSN[C]O
0, 43 ± 3, 49 ± 3, 62 ± 3, 90 ± 3, 156 ± 3

c1csc(C2CSCS2)c1 < S=CSC/C=C1\C=CCS1 < S=CSC/C=C1\CC=CS1 < [CH2-][S+]1SCC1c1cccs1 < C=C=CC(=S)C1CSCS1 < [S-]CSC/C=C1/C=CC=[S+]1
0, 101 ± 3, 113 ± 3, 180 ± 3, 186 ± 3, 204 ± 9

COc1ccc(C2CSCS2)cc1 < COc1ccc(/C=C\SCS)cc1 < COC1=CC/C(=C/CSC=S)C=C1
0, 71 ± 4, 159 ± 4

CCC1=CN=C(CF)C(C)O1 < CC[C@@H]1C=N/C(=C\F)[C@@H](C)O1 < CC/C=C/N=C1\[C@@H](C)O[C@@H]1F < C=CC(=C/F)/N=C\C(O)CC < CC[C@H]1O[C@H](C)C2=N[C@@H]1[C@@H]2F
0, 40 ± 3, 90 ± 3, 92 ± 3, 246 ± 3